Calculated relative energies of isomers, kJ/mol (gas phase, no zero-point energy; best shapes found; ±2 kJ/mol)

isomer,energy
O=CNC1[C]NNS1,0
O=CNC#CNNS,71
O/C=N/C#CNNS,104
O=CNC#C[NH2+]N[S-],226

isomer,energy
ClC1C=NC=CO1,0
ClC1=CN=CCO1,15
O=C/C=N\C=C/Cl,47
Cl[C@@]12CN=C[C@@H]1O2,48
Cl[C-]1C=NCC=[O+]1,159